Isomers by computed energy, kJ/mol (gas phase, no zero-point energy; best shapes found)

isomer,energy
[SiH3]c1c[nH]c2ccccc12,0
[SiH2]=C1CNc2ccccc21,155 ± 3
[SiH3]C1=C2C=CC=CC2N=C1,171 ± 3
C1=CC23[SiH2]C2=CNC3=CC1,279 ± 3

---

isomer,energy
C=C(C)/C(CO)=C(/C)C#N,0
C=C(C#N)C(CO)=C(C)C,5 ± 3
CC1(C)CC(C#N)=C1CO,16 ± 3

---

isomer,energy
O=C(Cl)C1CC1,0
O=C1CCC1Cl,28 ± 2
O=C=CCCCl,29 ± 2
ClC1=CCCO1,35 ± 2
C=C/C=C(\O)Cl,48 ± 2
CCC(Cl)=C=O,55 ± 2
OC(Cl)=C1CC1,137 ± 2

---

isomer,energy
OC(Cl)=S=S,0
OSC(=S)Cl,27 ± 2
OC1(Cl)SS1,31 ± 2